Computed barriers for different R in [R]CC(=O)OC(=O)CS (gas phase, no zero-point energy; products apart; lowest routes found; machine-learned potential, ±0.7 kcal/mol)

R = carboxymethyl: O=C(O)CCC(=O)OC(=O)CS → O=C(O)CCC(=O)O.O=C=CS

R,barrier / kcal/mol,reaction energy / kcal/mol
ethynyl,38.5,23.3
H,38.8,24.8
carboxymethyl,39.4,25.1
chloromethyl,40.0,22.8
2-oxopropyl,40.4,23.9